Easiest reactions found, calculated (gas phase, electronic energies; reactants and products apart; closed-shell steps only)

Start: C=C[C@H](N)O[C@@H](CF)C(=C)Br

| product | barrier (eV) | reaction energy (eV) |
|---|---|---|
| C=C(Br)C(O)CF.C=CC=N | 1.96 ± 0.03 | 0.53 ± 0.03 |
| C/C(Br)=C/CF.C=CC(N)=O | 2.09 ± 0.03 | -0.67 ± 0.03 |
| C=CC(N)OC(=C)C(=C)Br.F | 2.92 ± 0.04 | 0.39 ± 0.03 |
| Br.C=C=C(CF)OC(N)C=C | 3.11 ± 0.03 | 1.42 ± 0.04 |
| C=C(Br)/C=C/F.C=CC(N)O | 3.30 ± 0.03 | 0.58 ± 0.03 |

---

Start: CCC(NS)C(C)C

| product | barrier (eV) | reaction energy (eV) |
|---|---|---|
| CCC(=N)C(C)C.S | 3.19 ± 0.03 | 0.06 ± 0.02 |
| CCC=C(C)C.NS | 3.39 ± 0.02 | 0.75 ± 0.02 |
| CC/C=N/S.CCC | 4.23 ± 0.03 | 0.67 ± 0.02 |
| CC.CC(C)/C=N\S | 4.36 ± 0.02 | 0.64 ± 0.02 |
| CC/C=N\S.CCC | 4.46 ± 0.02 | 0.69 ± 0.02 |
| CC(C)C(C)CNS | 4.84 ± 0.02 | 0.06 ± 0.02 |
| CCC(C)(C)CNS | 5.53 ± 0.02 | 0.02 ± 0.02 |

---

Start: CP(C)CC=N.CSSC(=N)O

| product | barrier (eV) | reaction energy (eV) |
|---|---|---|
| CSSC(=O)NC(N)CP(C)C | 0.18 ± 0.04 | -1.32 ± 0.04 |
| CP(C)CC=N.CSSC(N)=O | 0.34 ± 0.04 | -0.60 ± 0.04 |

---

Start: C[C@H]1[C@@H](F)[C@]1(C)CC=O

| product | barrier (eV) | reaction energy (eV) |
|---|---|---|
| C=C(C)[C@@H](C)[C@@H](F)C=O | 2.60 ± 0.03 | -0.31 ± 0.03 |
| C/C(=C\C(C)F)CC=O | 2.67 ± 0.09 | -0.47 ± 0.03 |
| C=C1[C@H](F)[C@@H]1C.C=CO | 2.99 ± 0.03 | 1.96 ± 0.03 |
| C[C@H]1[C@@H](F)[C@]1(C)/C=C/O | 3.02 ± 0.03 | 0.34 ± 0.03 |

---

Start: CCC(C)(N=N)N(C)N

| product | barrier (eV) | reaction energy (eV) |
|---|---|---|
| CC/C(C)=N/N.CN=N | 1.77 ± 0.03 | 0.29 ± 0.03 |
| C=NC(C)(CC)N=N.N | 2.97 ± 0.09 | -0.35 ± 0.03 |
| CN(N)C1(C)CCNN1 | 3.01 ± 0.09 | -0.28 ± 0.03 |
| [CH2-][NH+](N)C(C)(CC)N=N | 3.63 ± 0.03 | 2.47 ± 0.03 |

---

Start: C/C(F)=C/CF.NC1C=C1CO

| product | barrier (eV) | reaction energy (eV) |
|---|---|---|
| C=C(F)[C@H](CF)[C@@H]1[C@@H](N)[C@H]1CO | 1.16 ± 0.04 | -1.95 ± 0.04 |
| C[C@](F)(CCF)OCC1=C[C@H]1N | 2.07 ± 0.04 | -1.04 ± 0.04 |
| C/C(F)=C/C[C@H]1[C@H](N)[C@]1(F)CO | 2.59 ± 0.09 | -2.10 ± 0.04 |
| C[C@H](F)[C@@H](CF)OCC1=C[C@H]1N | 2.67 ± 0.04 | -0.65 ± 0.04 |

---

Start: CN1C[C@H]2OO[C@H]21

| product | barrier (eV) | reaction energy (eV) |
|---|---|---|
| CN(C=O)CC=O | 1.02 ± 0.09 | -4.43 ± 0.02 |

---

Start: CCN/C=N/N1CS1

| product | barrier (eV) | reaction energy (eV) |
|---|---|---|
| CCN/C=N/N=C/S | 1.28 ± 0.09 | -0.97 ± 0.02 |
| CCN/C=N/NC=S | 1.60 ± 0.02 | -1.13 ± 0.02 |
| C=S=N/N=C/NCC | 1.94 ± 0.02 | 0.37 ± 0.02 |
| CC/N=C\N=N\CS | 2.76 ± 0.02 | -0.21 ± 0.02 |